Isomers by computed energy, kcal/mol (electronic energies, gas phase; best shapes found; machine-learned potential)

FC1CN=C/C(=N\S)S1 < FC1CNC=C(N=S)S1 < FC1C=NC=C(NS)S1 < F/C=C/N=C\C(=S)NS < F/C=C/N=C\C(S)=N/S
0.0, 2.7 ± 2.1, 2.7 ± 0.6, 13.7 ± 0.6, 19.9 ± 0.6

---

CN(C)CN(C=O)CC(N)=O < CN(C)CN1CC(=O)NC1O < CN(C)CN(C=O)CC(=N)O < CN(C)CN(C=O)/C=C(\N)O
0.0, 9.9 ± 0.8, 16.1 ± 0.8, 22.7 ± 0.8

---

CN(C=O)C(C)(C)C(O)O < CNC(C)(C)C(O)OC=O < CN1[C@@H](O)O[C@H](O)C1(C)C
0.0, 1.9 ± 0.7, 6.0 ± 0.7

---

CC(=O)Nn1ccc(=O)cc1 < CC(=N)OC1C=NC=CC1=O < CC(=O)/N=[N+]1\C=CC([O-])=CC1
0.0, 8.2 ± 0.8, 58.5 ± 2.2

---

CO/C(=C\BF)C(C)C < COB/C(=C/F)C(C)C < CC(C)C12[BH-](C1F)[O+]2C
0.0, 5.8 ± 0.7, 76.7 ± 0.7

---

CCN(C=O)CCC(C)=O < CCN(C=O)C/C=C(/C)O < C=C(O)CCN(C=O)CC < C=C(C)OCN(C=O)CC < CCN1CC=C(C)OC1O
0.0, 6.1 ± 0.7, 10.6 ± 0.7, 18.6 ± 0.7, 19.7 ± 0.7

---

CN1O/C(=C/S)C1=O < C/N=C(\[O-])C(=O)C=[SH+] < CN1OC(C=S)=C1O
0.0, 5.4 ± 2.1, 15.7 ± 0.6

---

CC(=O)OCN(C=O)CS < CC(=O)SCN(C=O)CO < CC(=O)OCNCSC=O < C=C(O)OCN(C=O)CS < CC(=O)OC[NH+](C=O)C[S-]
0.0, 3.0 ± 0.7, 13.1 ± 0.7, 29.2 ± 0.7, 52.0 ± 0.7

---

CC(N)N(C)C=O < CN(C=O)CCN < CN1CCNC1O < CO/C=N/CCN < CN(C=O)[CH-]C[NH3+]
0.0, 4.4 ± 0.5, 13.3 ± 0.5, 22.7 ± 0.5, 54.5 ± 0.5

---

C=C1N2CSC(=O)C12F < C#CN1CSC(=O)C1F < C#CN(C=S)C(F)C=O < F/C=C1/OC=C=NCS1 < F[C@@H]1O[C@@]12C=C=NCS2 < C#CN(CS)C(F)=C=O
0.0, 0.4 ± 0.6, 18.7 ± 0.6, 33.8 ± 0.6, 33.9 ± 0.6, 44.3 ± 0.6